[3+2] cycloaddition, calculated barrier (gas phase, electronic energies; relative to the pair in contact; ±0.9 kcal/mol)

(barrier; kcal/mol)
O=Cc1ccccn1.[N-]=[N+]=[N-] | O=C[C@]12N=CC=C[C@H]1[N-]N=N2 | 33
CC(C)c1ccccn1.[N-]=[N+]=[N-] | CC(C)[C@]12N=CC=C[C@H]1[N-]N=N2 | 41
CS(=O)(=O)c1ccccn1.[N-]=[N+]=[N-] | CS(=O)(=O)C1=CC=CC2[N-]N=NN12 | 39
CS(=O)(=O)c1ccccn1.[N-]=[N+]=[N-] | CS(=O)(=O)C1=C[C@H]2[N-]N=N[C@H]2C=N1 | 31
CC(C)c1ccccn1.[N-]=[N+]=[N-] | CC(C)[C@]12N=CC=C[C@H]1N=N[N-]2 | 41
[N-]=[N+]=[N-].c1ccncc1 | C1=C[C@H]2N=N[N-][C@H]2N=C1 | 42
[N-]=[N+]=[N-].c1ccc(-c2cccs2)nc1 | C1=C[C@H]2[N-]N=N[C@@]2(c2cccs2)N=C1 | 41
[N-]=[N+]=[N-].c1ccncc1 | C1=C[C@H]2[N-]N=N[C@H]2N=C1 | 42
[N-]=[N+]=[N-].c1ccc(-c2cccs2)nc1 | C1=NC(c2cccs2)=C[C@H]2[N-]N=N[C@@H]12 | 36